Easiest reactions found, calculated (gas phase, electronic energies; closed-shell steps only; from a machine-learned potential)

Reactions of CSC1=NCSC(N)=C1C

| product | barrier (kcal/mol) | reaction energy (kcal/mol) | kind |
|---|---|---|---|
| C=N/C(SC)=C(/C)C(N)=S | 20.5 ± 0.7 | 15.9 ± 0.7 | ring opening |
| CSC1=C(C)C(N)SC=N1 | 54.9 ± 0.7 | 7.7 ± 0.7 | [1,5] hydrogen shift |
| CSC1=C(C)C(=N)[SH+]C[N-]1 | 63.6 ± 0.7 | 50.1 ± 0.7 | [1,3] hydrogen shift |
| CSC1=NCSC(=N)C1C | 64.9 ± 0.7 | 1.9 ± 0.7 | [1,3] hydrogen shift |
| CSC1=[NH+][CH-]SC(N)=C1C | 74.8 ± 0.7 | 34.0 ± 0.7 | [1,2] hydrogen shift |
| CS/C(=N/CS)C(C)=C=N | 75.6 ± 0.7 | 34.8 ± 0.7 |  |
| C=[S+]C1=C(C)C(N)SC[N-]1 | 81.7 ± 0.7 | 61.3 ± 2.1 | [1,5] hydrogen shift |


Reactions of N/C=C\C#CC#CCl

| product | barrier (kcal/mol) | reaction energy (kcal/mol) | kind |
|---|---|---|---|
| N=CC=C=C=C=CCl | 64.9 ± 0.6 | 6.5 ± 0.6 | [1,7] hydrogen shift |